Calculated start, saddle point and product (electronic energies, gas phase; machine-learned potential, ±0.6 kcal/mol)

C=CC(O)C(=C)CN → C=C1CN[C@H](C)[C@@H]1O

19
reactant, positions in Å
C -2.52 -0.08 0.52
C -1.34 0.43 0.85
C -0.39 1.10 -0.11
O -0.93 1.23 -1.41
C 0.91 0.35 -0.26
C 2.07 0.96 -0.03
C 0.83 -1.09 -0.67
N 0.78 -1.93 0.53
H -2.88 -0.07 -0.50
H -3.15 -0.54 1.27
H -0.99 0.37 1.87
H -0.16 2.10 0.29
H -1.82 1.60 -1.33
H 2.12 1.99 0.30
H 3.01 0.43 -0.16
H 1.68 -1.32 -1.32
H -0.08 -1.26 -1.24
H 0.67 -2.91 0.27
H 1.65 -1.85 1.04

19
transition state, 53.3 kcal/mol above the reactant
C -2.16 -0.76 0.60
C -0.82 -0.12 0.83
C -0.28 0.99 -0.10
O -0.99 1.08 -1.32
C 1.12 0.53 -0.44
C 2.21 1.28 -0.47
C 1.04 -0.96 -0.60
N 0.11 -1.34 0.49
H -2.70 -0.44 -0.29
H -2.81 -0.75 1.47
H -0.62 0.15 1.86
H -0.28 1.95 0.42
H -1.92 0.92 -1.10
H 2.16 2.35 -0.30
H 3.18 0.85 -0.68
H 1.99 -1.47 -0.52
H 0.56 -1.22 -1.54
H -0.93 -1.85 0.31
H 0.60 -1.69 1.32

19
product, -13.5 kcal/mol relative to the reactant
C -2.10 -0.80 0.76
C -0.62 -0.48 0.70
C -0.27 0.84 0.01
O -1.07 1.14 -1.13
C 1.14 0.59 -0.46
C 1.97 1.53 -0.93
C 1.44 -0.88 -0.31
N 0.11 -1.46 -0.10
H -2.50 -0.90 -0.25
H -2.65 -0.03 1.30
H -0.22 -0.41 1.72
H -0.31 1.67 0.72
H -1.97 1.29 -0.82
H 1.66 2.56 -0.98
H 2.96 1.28 -1.27
H 2.11 -1.04 0.54
H 1.91 -1.30 -1.20
H -2.27 -1.74 1.28
H 0.16 -2.36 0.36

Bond lengths, start to saddle to product (Å; atoms in order): N8–H18 1.01, 1.17, 2.77; C1–H18 4.27, 1.67, 1.09; C2–N8 3.19, 1.57, 1.46


CN(NC(N)=O)C(C)(O)Br → CN(/N=C(\N)O)C(C)(O)Br ([1,3] hydrogen shift)

20
reactant, positions in Å
C 0.70 -0.80 -1.33
N 0.11 -0.35 -0.06
N 0.77 0.80 0.40
C 1.77 0.68 1.36
N 1.76 -0.49 2.05
O 2.56 1.58 1.53
C -1.33 -0.15 -0.13
C -1.81 1.00 -0.98
O -1.93 -1.30 -0.58
Br -1.92 0.20 1.75
H 0.16 -1.66 -1.71
H 0.69 -0.01 -2.09
H 1.73 -1.07 -1.13
H 0.99 1.51 -0.29
H 2.29 -0.47 2.90
H 0.92 -1.04 2.03
H -1.38 1.94 -0.64
H -1.53 0.81 -2.02
H -2.90 1.07 -0.92
H -1.67 -2.02 0.01

20
transition state, 42.7 kcal/mol above the reactant
C 0.64 -0.89 -1.49
N 0.13 -0.48 -0.17
N 0.86 0.64 0.27
C 1.59 0.62 1.37
N 1.74 -0.38 2.24
O 2.17 1.76 1.43
C -1.31 -0.20 -0.18
C -1.75 0.99 -0.99
O -1.98 -1.31 -0.62
Br -1.81 0.14 1.73
H 0.04 -1.71 -1.87
H 0.63 -0.06 -2.20
H 1.66 -1.22 -1.35
H 1.46 1.81 0.31
H 2.15 -0.15 3.13
H 1.04 -1.10 2.21
H -1.23 1.88 -0.66
H -1.53 0.81 -2.04
H -2.82 1.13 -0.88
H -1.70 -2.06 -0.09

20
product, 10.3 kcal/mol relative to the reactant
C 0.60 -0.94 -1.42
N 0.10 -0.45 -0.12
N 0.79 0.78 0.15
C 1.55 0.67 1.18
N 1.77 -0.43 1.94
O 2.26 1.73 1.57
C -1.33 -0.21 -0.15
C -1.84 0.90 -1.04
O -1.99 -1.37 -0.48
Br -1.82 0.27 1.75
H 0.05 -1.82 -1.72
H 0.52 -0.17 -2.20
H 1.65 -1.19 -1.29
H 2.04 2.44 0.95
H 2.10 -0.25 2.87
H 1.06 -1.13 1.83
H -1.36 1.83 -0.77
H -1.60 0.65 -2.07
H -2.91 0.98 -0.93
H -1.65 -2.07 0.10

Bond lengths, start to saddle to product (Å; atoms in order): N3–H14 1.01, 1.32, 2.23; O6–H14 2.41, 1.33, 0.96